Computed reactions, easiest found (gas phase, electronic energies; products apart; closed-shell steps only; machine-learned potential, ±0.6 kcal/mol)

**CN(C)/C=N\C(=O)CN**
- C=N.CN(C)CN=C=O: reaction energy 22.1 kcal/mol, barrier 60.4 kcal/mol

**CC(N)C(F)[BH2-][NH+]1CCNC1Br**
- Br.C[C@H](N)[C@@H](F)[BH2-][N+]1=CNCC1: reaction energy 4.5 kcal/mol, barrier 22.4 kcal/mol

**C/C=N/C(=O)CS**
- C/C=N/C1(O)CS1: reaction energy 14.6 kcal/mol, barrier 33.0 kcal/mol
- C=S.CCN=C=O: reaction energy 16.9 kcal/mol, barrier 46.2 kcal/mol
- C/C=N/C(O)=C\S: reaction energy 12.6 kcal/mol, barrier 63.8 kcal/mol

**CC(=O)/N=C\CF**
- CC1=NC(F)CO1: reaction energy -11.8 kcal/mol, barrier 50.3 kcal/mol

**C=CC(C)(Cl)C#CC**
- C=CC(C)=C=C(C)Cl: reaction energy -4.2 kcal/mol, barrier 45.4 kcal/mol
- C=CC(=C)C#CC.Cl: reaction energy 11.6 kcal/mol, barrier 46.5 kcal/mol
- C=C=C1[C@H](C)[C@]1(C)Cl: reaction energy 14.6 kcal/mol, barrier 56.4 kcal/mol
- C=C=C1[C@H](C)[C@@]1(C)Cl: reaction energy 15.1 kcal/mol, barrier 56.4 kcal/mol
- C#C.CC=C=C(C)Cl: reaction energy 39.5 kcal/mol, barrier 71.3 kcal/mol

**CNC(C)OCNS**
- C/C=N/C.OCNS: reaction energy 12.4 kcal/mol, barrier 50.5 kcal/mol
- C/C=N\C.OCNS: reaction energy 15.9 kcal/mol, barrier 50.7 kcal/mol
- C=NS.CNC(C)O: reaction energy 13.7 kcal/mol, barrier 55.3 kcal/mol